Calculated relative energies of isomers, kcal/mol (electronic energies, gas phase; best shapes found; ±0.6 kcal/mol)

isomer,energy
CCCSCC(C)(C)O,0.0
CCCSC(C)(O)CC,0.2
CCCSCC(O)CC,3.1